Calculated reactions, lowest barriers found (gas phase, no zero-point energy; products apart; closed-shell steps only; machine-learned potential, ±3 kJ/mol)

product, reaction energy, barrier (kJ/mol)

Reactions of CO[C@H]1N[C@@]1(C)N
CC(=N)C=N.CO	-4	150
COC(=N)C(C)N	-107	180
COC1N=C1C.N	86	229
COC(N)C(C)=N	-66	239
CNC(C)(N)C=O	-85	298


Reactions of C=C(CN)C(N)(S)NC
CN/C(N)=C(\CN)CS	-32	104
C=C(CN)C(N)([S-])[NH2+]C	28	141
C=CCN.CNC(N)=S	-22	292
CN[C@](N)(S)[C@@]1(C)CN1	18	314


Reactions of CN(CCCl)C(=O)CCCO
C=CN(C)C(=O)CCCO.Cl	58	266
C/N=C(/O)CCCO.C=CCl	139	272
CN(CCCl)/C(O)=C/CCO	88	292
C=CCC(=O)N(C)CCCl.O	55	306
C[NH+](CCCl)/C([O-])=C/CCO	148	307
C=O.CCC(=O)N(C)CCCl	77	393